Computed reactions, easiest found (electronic energies, gas phase; relative to separate molecules; products apart, ions in contact)

product, reaction energy, barrier (eV)

Start: C=C(N)P/C=[O+]/[BH-]1COC1F
C=C(N)PCOB1COC1F	-1.36 ± 0.03	1.09 ± 0.03  ([1,3] hydrogen shift)
Start: CSC(=O)CC1CC1.NO
CS.O=C(CC1CC1)NO	-0.12 ± 0.03	1.51 ± 0.03
CC1CC1.CSC(=O)ON	-0.18 ± 0.03	3.42 ± 0.03
Start: CC[C@@]1(Cl)C[C@H](Cl)O1
C/C=C1\CC(Cl)O1.Cl	0.88 ± 0.02	1.92 ± 0.02  (loss of hydrogen chloride)
CCC1=CC(Cl)O1.Cl	1.16 ± 0.02	1.94 ± 0.02  (loss of hydrogen chloride)
C=C(Cl)CC.O=CCl	0.32 ± 0.02	2.45 ± 0.02  (retro-[2+2] cycloaddition)
C=CCl.CCC(=O)Cl	0.12 ± 0.02	2.67 ± 0.02  (retro-[2+2] cycloaddition)
Start: CC#CCC(=O)SC.O=[O+][O-]
CC#CCC(=O)O[O-].C[S+]=O	-1.79 ± 0.09	0.62 ± 0.03
C=[S+]C(=O)CC#CC.[O-]OO	0.56 ± 0.09	1.10 ± 0.09  (hydrogen transfer between molecules)
Start: CO[C@@H]1C(=O)[C@H](C)C1(C)C
CC=C=O.COC=C(C)C	1.13 ± 0.02	1.95 ± 0.02  (retro-[2+2] cycloaddition)
CO[C@H]1C(C)(C)[C@]1(C)C=O	0.35 ± 0.02	3.10 ± 0.02
Start: CSC(=O)Cc1ccco1.O=[O+][O-]
C[S+]=O.O=C(Cc1ccco1)O[O-]	-1.95 ± 0.10	0.66 ± 0.04
Start: CBC.CSC(=O)COC(C)=O
CC=O.CSC(=O)COB(C)C	-0.85 ± 0.04	0.66 ± 0.04
CB(C)OC(C)=O.CSC(C)=O	-2.07 ± 0.04	2.49 ± 0.04
CSC(=O)C[O+]1[BH-](C)CC1(C)O	0.06 ± 0.04	2.89 ± 0.04
CBCC(=O)COC(C)=O.CS	0.26 ± 0.04	2.99 ± 0.04
Start: C=[N+](C)[O-].CSC(=O)CP(C)C
C=NC.CSC(=O)CP(C)(C)=O	-2.86 ± 0.04	1.56 ± 0.04  (substitution at oxygen)
C=[N+](C)OC(=O)CP(C)C.C[S-]	1.46 ± 0.04	1.63 ± 0.04  (substitution at carbon)